Computed reactant, transition state and product (electronic energies, gas phase; from a machine-learned potential, ±0.8 kcal/mol)

CC(=O)SN1CC(N)OC1=O → CC(=O)SN(CC=N)C(=O)O

Start (Å)
C 2.81 2.32 0.07
C 1.68 1.35 0.18
O 1.08 1.08 1.19
S 1.28 0.54 -1.37
N 0.09 -0.49 -0.84
C -1.26 -0.06 -0.53
C -1.69 -1.03 0.57
N -2.99 -1.54 0.36
O -0.66 -2.07 0.55
C 0.44 -1.64 -0.12
O 1.50 -2.18 -0.11
H 3.71 1.84 0.44
H 2.98 2.63 -0.96
H 2.60 3.19 0.69
H -1.91 -0.16 -1.41
H -1.28 0.97 -0.18
H -1.63 -0.58 1.55
H -3.27 -2.16 1.10
H -3.06 -2.04 -0.52

Saddle point (Å), 37.0 kcal/mol above the start
C 2.62 2.22 0.56
C 1.46 1.28 0.43
O 0.72 1.00 1.35
S 1.29 0.61 -1.20
N 0.11 -0.54 -1.02
C -1.28 -0.17 -0.93
C -1.72 -0.46 0.46
N -2.66 -1.29 0.74
O -0.61 -2.59 -0.43
C 0.44 -1.96 -0.66
O 1.62 -2.23 -0.66
H 3.49 1.65 0.90
H 2.87 2.68 -0.40
H 2.39 2.99 1.29
H -1.89 -0.72 -1.65
H -1.39 0.90 -1.10
H -1.21 0.06 1.27
H -2.87 -1.52 1.70
H -2.98 -1.91 0.02

Product (Å), 13.2 kcal/mol from the start
C 2.75 1.82 0.69
C 1.53 0.97 0.53
O 0.80 0.63 1.43
S 1.24 0.49 -1.16
N -0.09 -0.50 -0.99
C -1.43 0.08 -0.87
C -1.93 0.04 0.55
N -2.42 -1.06 0.97
O -0.94 -2.64 -0.72
C 0.13 -1.89 -0.98
O 1.21 -2.36 -1.24
H 3.53 1.21 1.16
H 3.12 2.18 -0.27
H 2.53 2.66 1.34
H -2.12 -0.48 -1.50
H -1.37 1.10 -1.24
H -1.82 0.92 1.17
H -2.69 -1.02 1.94
H -1.60 -2.19 -0.14

Changing bonds at start, saddle and product (Å; atoms numbered as listed): C7–O9 1.46, 2.56, 3.12; N8–H19 1.01, 1.01, 1.79; O9–H19 2.63, 2.51, 0.98